Calculated reaction energies (electronic energies, gas phase; closed-shell steps only; from a machine-learned potential, ±2 kcal/mol)

reaction, reaction energy (kcal/mol)
COC1=NC=C=C1Cl>>COC1=C(Cl)C=C=N1  -2.8
COC1=NC=C=C1Cl>>C=[O+][c-]1nccc1Cl  -32.6
COC1=NC=C=C1Cl>>COc1[nH]c#cc1Cl  27.0
COC1=NC=C=C1Cl>>COC1=C=C(Cl)C=N1  2.2